Lowest calculated barriers found (gas phase, no zero-point energy; products apart; from a machine-learned potential, ±5 kJ/mol)

Reactions of CP(C)N(C(=O)O)c1ccc(C(F)(F)F)cc1

| product | barrier (kJ/mol) | reaction energy (kJ/mol) | kind |
|---|---|---|---|
| CP(C)Nc1ccc(C(F)(F)F)cc1.O=C=O | 180 | -15 | loss of carbon dioxide |
| C=PC.OC(O)=Nc1ccc(C(F)(F)F)cc1 | 206 | 205 |  |